Calculated reactions, lowest barriers found (gas phase, electronic energies; reactants and products apart; machine-learned potential, ±0.03 eV)

C=CN(C)C.CC(=O)CN=C=N
- C=C(O)CN=C=N.C=CN(C)C: activation energy 2.03 eV   energy change +0.51 eV

C=CN(C)C.N=C=NCCl
- C=NC#N.CC(Cl)N(C)C: activation energy 0.41 eV   energy change -0.32 eV
- C=NC(=N)CC(Cl)N(C)C: activation energy 0.67 eV   energy change -1.02 eV
- C[C@H]([C@H](Cl)N=C=N)N(C)C: activation energy 2.04 eV   energy change -0.88 eV